Lowest calculated barriers found (gas phase, no zero-point energy; products apart; closed-shell steps only; ±0.6 kcal/mol)

reaction, reaction energy, barrier (kcal/mol)
CC[C@](O)(CCl)[C@H](C)O -> C=CC(O)(CC)CCl.O | +17 | 73
CC[C@](O)(CCl)[C@H](C)O -> C/C=C(\CCl)C(C)O.O | +17 | 74
CC[C@](O)(CCl)[C@H](C)O -> CC/C(=C/Cl)C(C)O.O | +18 | 75
CC[C@](O)(CCl)[C@H](C)O -> CC.CC(O)C(=O)CCl | +15 | 89
CC[C@](O)(CCl)[C@H](C)O -> CCC(=O)CCl.CCO | +18 | 92
CC[C@](O)(CCl)[C@H](C)O -> CCC(=O)C(C)O.CCl | +12 | 94
CC[C@](O)(CCl)[C@H](C)O -> CC=O.CCC(O)CCl | +17 | 96